Computed reactions, easiest found (electronic energies, gas phase; relative to separate molecules; products apart, ions in contact; machine-learned potential, ±0.6 kcal/mol)

Start: C=CP.F/C=C1\OP1
* C[C@@H](P)[C@H](F)C1=PO1, ΔE -19.3 kcal/mol, activation energy 29.2 kcal/mol
* C[C@@H](P)[C@@H](F)C1=PO1, ΔE -20.6 kcal/mol, activation energy 30.3 kcal/mol
* FC(CCP)C1=PO1, ΔE -21.6 kcal/mol, activation energy 31.0 kcal/mol


Start: C[C@@H]1[C@H](C#N)[C@@H]2O[C@H]12
* C=C[C@H]1O[C@H]1C=C=N, ΔE +18.9 kcal/mol, activation energy 53.9 kcal/mol


Start: Cc1nnc(/C(=C\S)CS)o1
* CC1=NN/C(=C(\C=S)CS)O1, ΔE +3.5 kcal/mol, activation energy 8.0 kcal/mol


Start: NC(O)(O)OCCl
* C=O.[Cl-].[NH2+]=C(O)O, ΔE -6.5 kcal/mol, activation energy 14.1 kcal/mol
* N.O=C(O)OCCl, ΔE -3.1 kcal/mol, activation energy 35.0 kcal/mol
* NC(=O)OCCl.O, ΔE -5.5 kcal/mol, activation energy 36.5 kcal/mol
* N=C(O)OCCl.O, ΔE +11.2 kcal/mol, activation energy 58.5 kcal/mol


Start: NC1C(=O)OC1=C=O
* NC=C1C(=O)OC1=O, ΔE -44.1 kcal/mol, activation energy 41.8 kcal/mol
* N=CC(=O)OC=C=O, ΔE -8.3 kcal/mol, activation energy 54.0 kcal/mol
* N=CC(=O)OC#CO, ΔE +29.7 kcal/mol, activation energy 60.6 kcal/mol


Start: BC(F)(C=O)OC
* COC(BF)C=O, ΔE -52.9 kcal/mol, activation energy 3.6 kcal/mol
* C/[O+]=C(\F)[BH2-]C=O, ΔE -0.7 kcal/mol, activation energy 11.6 kcal/mol
* COC1(F)BOC1, ΔE -35.7 kcal/mol, activation energy 28.7 kcal/mol